[R]c1ccccn1 with hydrogen chloride (addition): computed barriers for 10 substituents R (gas phase, electronic energies; relative to separate molecules; closed-shell steps only; lowest routes found; ±3 kJ/mol)

R = cyano: Cl.N#Cc1ccccn1 → N#CC1=CCC(Cl)C=N1

barrier, kJ/mol
CCc1ccccn1.Cl → CCC1=CCC(Cl)C=N1: 241
Cl.OB(O)c1ccccn1 → OB(O)C1=CCC(Cl)C=N1: 241
C#CCc1ccccn1.Cl → C#CCC1=CCC(Cl)C=N1: 242
Cl.c1ccncc1 → ClC1C=NC=CC1: 243
CC(=O)Cc1ccccn1.Cl → CC(=O)CC1=CCC(Cl)C=N1: 245
Cl.c1ccc(-c2ccncc2)nc1 → ClC1C=NC(c2ccncc2)=CC1: 246
CC(=O)Nc1ccccn1.Cl → CC(=O)NC1=CCC(Cl)C=N1: 248
COC(=O)c1ccccn1.Cl → COC(=O)C1=CCC(Cl)C=N1: 249
Cl.N#Cc1ccccn1 → N#CC1=CCC(Cl)C=N1: 252
Cl.Clc1ccccn1 → ClC1=CCC(Cl)C=N1: 255